[1,3] hydrogen shift, calculated barrier (gas phase, electronic energies; closed-shell steps only; from a machine-learned potential)

barrier in kJ/mol
CNC(=O)P | C/N=C(/O)P | 189 ± 2
C=CNC=C=C(S)NC | C=C/N=C/C=C(/S)NC | 203 ± 3
O=C(O)C1CCCO1 | OC(O)=C1CCCO1 | 327 ± 1
C[C@H]1C[C@](N)(S)CNCN1C | C[C@H]1C[C@]([NH3+])([S-])CNCN1C | 149 ± 3
O=NC1=NSC(O)C(=S)N1 | O=NC1=NSC(O)C(S)=N1 | 177 ± 3
C=C(OC)PC(C)CC=C=N | CO/C(C)=P\C(C)CC=C=N | 249 ± 3
C=C1CCCC(=S)C1F | C=C1CCC=C(S)C1F | 251 ± 3
CC(C)C1OC(=O)OCC1=O | CC(C)C1OC(=O)OC=C1O | 310 ± 2
C[BH-](C)OC(C)=[NH2+] | CB(C)OC(C)N | 74 ± 2
O=CC=[B-](O)O | OC=C=[B-](O)O | 294 ± 2
C=C1NC(S)=C(N)C1(O)O | C=C1[N-]C([SH2+])=C(N)C1(O)O | 310 ± 3
CNC(=O)P | CNC(O)=P | 179 ± 1
CC(=O)OC1CCCO1 | C=C(O)OC1CCCO1 | 309 ± 2
C=C(CBr)C(=C)NN | C=C(CBr)/C(C)=N\N | 226 ± 2
CC(C)=C=C(O)O | CC(C)=CC(=O)O | 139 ± 1